Calculated reactions, lowest barriers found (gas phase, electronic energies; products apart; closed-shell steps only; ±0.6 kcal/mol)

# CC1([SiH2]N)NC(=O)CO1

| product | barrier (kcal/mol) | reaction energy (kcal/mol) | kind |
|---|---|---|---|
| CC1([SiH2]N)N=C(O)CO1 | 51.6 | 7.1 | [1,3] hydrogen shift |
| C[C@]12N[C@](O)(CO1)N[SiH2]2 | 60.0 | 15.4 |  |
| C=C(NC(=O)CO)[SiH2]N | 64.2 | 0.8 |  |
| C/C(=N\C(=O)CO)[SiH2]N | 64.8 | 12.4 |  |
| C=C(OCC(=N)O)[SiH2]N | 70.6 | 20.5 |  |
| CC1([SiH-][NH3+])N=C(O)CO1 | 84.4 | 42.3 |  |
| COC(C)(N=C=O)[SiH2]N | 94.2 | 11.6 |  |

# CC(=O)C1=CNN=CC1

| product | barrier (kcal/mol) | reaction energy (kcal/mol) | kind |
|---|---|---|---|
| C#N.C=C(C=N)C(C)=O | 44.9 | 16.5 | retro-[4+2] cycloaddition |
| CC(=O)C1=C[NH2+][N-]C=C1 | 48.4 | 36.3 | hydrogen shift |
| CC(=O)[C@]12CN=N[C@H]1C2 | 74.9 | 19.5 |  |